Addition, calculated (electronic energies, gas phase; relative to separate molecules; closed-shell steps only)

barrier, reaction energy in kJ/mol
C=CC=C.N#CC=O | C/C=C\CC(=O)C#N | 135 ± 2 | -126 ± 2
N#CC(N)=O.O=CO | N#CC(N)(O)OC=O | 64 ± 2 | 21 ± 2
Cl.N#Cc1ccc(C#N)cc1 | N#CC1=C[C@H](Cl)[C@@H](C#N)C=C1 | 253 ± 4 | 86 ± 3
C=C(C)CS.CC/C(O)=N/C | C=NC(O)(CC)C(C)(C)CS | 174 ± 3 | -55 ± 3
N#CF.S | N=C(F)S | 175 ± 1 | -128 ± 1
C=CO.N#CCN | N=C(CN)CC=O | 96 ± 2 | -68 ± 2
C[Si](C)(C)C#N.[SiH4] | C[Si](C)(C)/C=N/[SiH3] | 242 ± 2 | -20 ± 2
BrSC1CN1.N=CC(=O)F | [O-]/C(F)=C\[NH2+][C@H]1N[C@H]1SBr | 182 ± 3 | 48 ± 3
C=CC(=C)C.N#CO | C=C(C)C(C)N=C=O | 64 ± 3 | -168 ± 2
C=CO.N#CBr | C=COC(=N)Br | 214 ± 2 | -70 ± 2
N#CCN.c1ccoc1 | N=C(CN)C1[C]OC=C1 | 355 ± 3 | 208 ± 3
C=C/C=C/OC.N#CCC(=O)O | CO/C=C/CCOC(=O)CC#N | 209 ± 4 | -54 ± 4
BC.N#CB(O)O | CB/N=C\B(O)O | 54 ± 2 | -128 ± 2
C=C/C=C/OC.N#C[SiH3] | COC=C=CCC(=N)[SiH3] | 221 ± 3 | 86 ± 3
N#CC=O.O=CO | N#CC(O)OC=O | 43 ± 2 | -52 ± 2